Computed reactions, easiest found (electronic energies, gas phase; reactants and products apart; closed-shell steps only; from a machine-learned potential, ±0.02 eV)

Reactions of CC1CCC=C1[SiH2]O

| product | reaction energy (eV) | barrier (eV) |
|---|---|---|
| CC1C=CCC1.O=[SiH2] | 2.07 | 2.76 |
| C[C@H]1CCC[C@@]12O[SiH2]2 | 1.40 | 2.94 |
| C[C@H]1CCC[C@]12O[SiH2]2 | 1.43 | 3.09 |
| C.O[SiH2]C1=CCC=C1 | 0.77 | 3.42 |
| O[SiH2][C@]12CCC[C@H]1C2 | 0.30 | 3.53 |
| C=CC([SiH2]O)=C(C)C | 0.76 | 3.74 |
| C/C=C\C(=C\C)[SiH2]O | 0.78 | 3.82 |

Reactions of C/C=C(/C)BS.C=CC(=S)C=C

| product | reaction energy (eV) | barrier (eV) |
|---|---|---|
| C=CC1=CC[C@](C)(BS)[C@H](C)S1 | -1.82 | 0.06 |
| C=CC(C=C)SC(C)C(=C)BS | -0.70 | 0.64 |
| C=CC(=S)[C@H](C)[C@H](C)C(=C)BS | -1.05 | 1.17 |